Isomers by computed energy, eV (gas phase, no zero-point energy; best shapes found; machine-learned potential, ±0.02 eV)

CCN(O)C(O)=S < CCN(O)C(=O)S < CC[NH+](O)C(=O)[S-] < CCO/C(S)=N/O
0.00, 0.01, 0.26, 0.63

---

CS(=O)/C=C\S < C[S+](O)/C=C\[S-] < [CH2-][S+](O)/C=C\S < C[S+](O)/[C-]=C\S
0.00, 0.24, 1.26, 1.60

---

C=CC(O)(ON)C(C)=O < CC(=O)[C@@]1(ON)O[C@@H]1C < C=CC(O)([NH2+][O-])C(C)=O < C=CC(O)(ON)C(=C)O < C=C[C@@]1(ON)O[C@@]1(C)O
0.00, 0.52, 0.54, 0.57, 0.79

---

CP1CNCOC1 < C=P1(C)CNCO1 < C=NCP(C)CO < C=P1(C)COCN1 < C=NCOCPC < C=PCNCOC < [CH]NCP(C)CO
0.00, 0.01, 0.27, 0.57, 0.87, 1.19, 1.80